Easiest reactions found, calculated (electronic energies, gas phase; products apart; ±0.6 kcal/mol)

reactant: C[C@](O)(CO)[C@@H](N)F
product: CC(O)(C=N)CO.F
barrier: 45.2 kcal/mol
reaction energy: 16.1 kcal/mol

reactant: C[C@](O)(CO)[C@@H](N)F
product: C/C(=C\O)C(N)F.O
barrier: 75.5 kcal/mol
reaction energy: 15.5 kcal/mol

reactant: C[C@](O)(CO)[C@@H](N)F
product: C/C(CO)=C(\N)F.O
barrier: 78.7 kcal/mol
reaction energy: 20.6 kcal/mol

reactant: C[C@](O)(CO)[C@@H](N)F
product: C/C(=C/O)C(N)F.O
barrier: 78.8 kcal/mol
reaction energy: 18.3 kcal/mol

reactant: C[C@](O)(CO)[C@@H](N)F
product: CC(O)(CO)C(=N)F.[H][H]
barrier: 86.5 kcal/mol
reaction energy: 31.5 kcal/mol

reactant: C[C@](O)(CO)[C@@H](N)F
product: C.NC(F)C(=O)CO
barrier: 88.3 kcal/mol
reaction energy: 15.4 kcal/mol

reactant: C[C@](O)(CO)[C@@H](N)F
product: CC(=O)CO.NCF
barrier: 101.1 kcal/mol
reaction energy: 15.2 kcal/mol